Addition, calculated (gas phase, no zero-point energy; relative to separate molecules; closed-shell steps only)

barrier, reaction energy in kJ/mol
C#CNC(C)=O.c1c[nH]cn1>>CC(=O)N=C=CC1NC=CN1  116 ± 3  26 ± 3
C#CCC.O=CO>>CCC#CC(O)O  281 ± 1  4 ± 1
C#CP(C)C.CC(=O)O>>CP(C)C#CC(C)(O)O  270 ± 3  11 ± 3
C#CCC(=O)O.Cl>>O=C(O)C/C=C/Cl  196 ± 2  -129 ± 2
C#CNC(C)=O.CS>>C#CNC(C)(O)SC  159 ± 2  5 ± 2
C#CCl.O>>C=C(O)Cl  206 ± 1  -155 ± 1
C#CC=C.c1c[nH]cn1>>C=CC#CC1C=NCN1  220 ± 3  17 ± 3
C#CC.C#N>>C=C=CN=C  189 ± 1  -2 ± 1
C#CC(F)(F)F.c1ccoc1>>FC(F)(F)/C=C\c1ccco1  268 ± 3  -201 ± 3
C#CC(=O)O.CP(C)C>>CP(C)CC=C=C(O)O  287 ± 3  2 ± 3
C#CC(F)(F)F.c1ccoc1>>FC(F)(F)/C=C\c1ccoc1  276 ± 3  -195 ± 3
C#CC#N.C#N>>N#CC=C=C=N  256 ± 2  -16 ± 2
C#CCC=C.C#N>>C#C/C=C/CN=C  177 ± 2  -15 ± 2
CC=C(C)C.S=C=C1C=NC1>>C=CC(C)(C)S/C=C1\C=NC1  83 ± 3  -98 ± 3
Br.C#CCOC>>COC/C=C/Br  173 ± 2  -135 ± 2